Calculated reactions, lowest barriers found (electronic energies, gas phase; products apart; from a machine-learned potential)

reaction, reaction energy, barrier (kcal/mol)
OC12N=NCN1N2 -> O[C-]1N=NCN=[NH+]1 | 0 ± 1 | 33 ± 2
OC12N=NCN1N2 -> C=NC(=N)O.N#N | -77 ± 1 | 40 ± 2
OC12N=NCN1N2 -> N=[N+]1CN=N[C-]1O | 3 ± 1 | 46 ± 1
OC12N=NCN1N2 -> OC1=NNC=NN1 | -24 ± 1 | 48 ± 1
OC12N=NCN1N2 -> O=C1N=NCNN1 | -17 ± 1 | 52 ± 1
OC12N=NCN1N2 -> NN1CN=NC1=O | -27 ± 1 | 52 ± 1
OC12N=NCN1N2 -> OC1=NNCN=N1 | -12 ± 1 | 69 ± 1